Calculated relative energies of isomers, kcal/mol (electronic energies, gas phase; best shapes found; ±0.6 kcal/mol)

C[Si@@H]1S[C@@]1(C)CC=O  0
C=C(SC=O)[SiH](C)C  5
C[Si@@H]1C[C@]1(C)SC=O  21

C[C@@H]1CC(Br)=C2SC=C[C@H]2C1  0
C=C(C)CC(Br)c1cccs1  2
C=C(C)[C@@H]1[C@@H](Br)[C@]12C=CCS2  31
C=C1C[C@@H](Br)[C@@H]2C=C[C@@H](C1)S2  74

C=NC1CCN(CC)C1=C  0
C=NC(CC)C(=C)/N=C\C  10
C#CN(CC)CC/C=N/C  36

C/C(S)=C(\C)N(C)C=O  0
CC1=C(C)N(C)C(O)S1  2
CC(=S)C(C)(C)/N=C/O  5
C/N=C(\C)C(C)SC=O  5
CC(=S)/C(C)=N\C(C)O  10
C[C-]1C(C)SC(O)=[N+]1C  40

CCC1=CCCC1  0
C=C/C(=C\C)CC  15
C=CC(C=C)CC  21
C=CC1(CC)CC1  25
C=C=C(CC)CC  28

CC1(C)CCC(O)C1  0
CCC(C)(C)CC=O  7
CCC(C)(C)/C=C/O  14
CC[C@@]1(C)C[C@@H]1CO  24
C[C@@H]1[C@H](CO)C1(C)C  24